Loss of methanethiol, calculated (gas phase, no zero-point energy; reactants and products apart; closed-shell steps only; machine-learned potential)

barrier, reaction energy in kcal/mol
CSC(=N)N(C)F | CN(F)C#N.CS | 66.9 ± 0.5 | +24.3 ± 0.5
C=CCC([SiH2]O)SC | C=C/C=C/[SiH2]O.CS | 68.9 ± 0.6 | +17.5 ± 0.6
C/C=N/C=C\O.COC(O)SC | C=CN/C=C\O.COC=O.CS | 18.3 ± 0.8 | +7.8 ± 0.8
C=CC(=N)SC | C=C=C=N.CS | 74.6 ± 0.4 | +50.9 ± 0.4
CSC1(C)CCOC1 | C=C1CCOC1.CS | 72.2 ± 2.1 | +24.2 ± 0.6
CSC(C)(CF)C(C)C | C/C(=C\F)C(C)C.CS | 71.1 ± 2.1 | +20.5 ± 0.6